Easiest reactions found, calculated (gas phase, electronic energies; relative to separate molecules; ±0.8 kcal/mol)

From CC#CC(F)Cl.C[SiH2]C(N)=O

| product | barrier (kcal/mol) | reaction energy (kcal/mol) |
|---|---|---|
| C=C=C([C@@H](F)Cl)[C@@](N)(O)[SiH2]C | 36.4 | 2.1 |
| C[SiH2]C(N)(O)C(C)=C=C(F)Cl | 42.0 | 3.6 |
| C=C=C(O[C@@H](N)[SiH2]C)[C@@H](F)Cl | 51.9 | 10.9 |